Loss of ethane, calculated (gas phase, no zero-point energy; closed-shell steps only; from a machine-learned potential, ±0.03 eV)

barrier in eV
CCC(O)(O)C(CO)ON | CC.NOC(CO)C(=O)O | 3.71
CCC(=N)/C(C)=C\N | CC.CC(=C=N)C=N | 3.61
CCCCC(N)(Br)CC | CC.CCCCC(=N)Br | 4.61
C=NC1(C(C)(O)CC)CC1 | C=NC1(C(C)=O)CC1.CC | 3.59